Loss of hydrogen fluoride, calculated (gas phase, no zero-point energy; products apart; closed-shell steps only; ±0.6 kcal/mol)

barrier, reaction energy in kcal/mol
CC(C)([C@H](O)F)[C@@H](O)[SiH3] → CC(C)(C=O)C(O)[SiH3].F: 46.6, 13.0
C[C@@H]1OC[C@](C)(F)[C@H](C)C1=O → CC1=CO[C@@H](C)C(=O)[C@H]1C.F: 58.7, 12.2
C/C=C(/CCC)CCF → C/C=C1\CCC(C)C1.F: 88.2, -5.6
C/C=C(/CCC)CCF → C=C/C(=C\C)CCC.F: 63.6, 9.5
C#CCCC(Cl)C(F)(F)F → C#CCCC(Cl)=C(F)F.F: 81.1, 32.3
N#CCCC(Cl)C(F)F → F.N#CCC/C(Cl)=C\F: 72.8, 21.2